Lowest calculated barriers found (gas phase, no zero-point energy; relative to separate molecules; products apart, ions in contact)

**CSC(N)(Cl)C1CSC1**
1. CSC(=N)C1CSC1.Cl; barrier 67 ± 3 kJ/mol; ΔE 37 ± 3 kJ/mol  (loss of hydrogen chloride)
2. C[SH+]C(=N)C1CSC1.[Cl-]; barrier 250 ± 3 kJ/mol; ΔE 171 ± 3 kJ/mol  (loss of chloride)
3. C=CC(N)(Cl)SC.C=S; barrier 263 ± 9 kJ/mol; ΔE 131 ± 3 kJ/mol  (retro-[2+2] cycloaddition)
4. CS[C@H]1CSC[C@]1(N)Cl; barrier 301 ± 3 kJ/mol; ΔE -83 ± 3 kJ/mol
5. C=C(CS)C(N)(Cl)SC; barrier 348 ± 3 kJ/mol; ΔE 4 ± 3 kJ/mol


**CC1=NC=C(O)OC1**
1. C=C(C)/N=C\C(=O)O; barrier 114 ± 2 kJ/mol; ΔE -30 ± 2 kJ/mol  (ring opening)
2. CC1=NCC(O)=[O+][CH-]1; barrier 200 ± 2 kJ/mol; ΔE 135 ± 2 kJ/mol  (hydrogen shift)
3. C/C(CO)=N/C=C=O; barrier 202 ± 2 kJ/mol; ΔE 69 ± 2 kJ/mol
4. CC1=NCC(=O)OC1; barrier 217 ± 2 kJ/mol; ΔE -75 ± 2 kJ/mol  ([1,3] hydrogen shift)
5. CC1=COC(O)C=N1; barrier 220 ± 2 kJ/mol; ΔE 4 ± 2 kJ/mol  ([1,5] hydrogen shift)
6. CC1COC(=O)C=N1; barrier 284 ± 3 kJ/mol; ΔE -64 ± 2 kJ/mol  ([1,5] hydrogen shift)
7. C=C1COC(O)=CN1; barrier 291 ± 2 kJ/mol; ΔE 31 ± 3 kJ/mol  ([1,3] hydrogen shift)
8. C=C1COC(O)C=N1; barrier 298 ± 2 kJ/mol; ΔE 26 ± 2 kJ/mol  ([1,5] hydrogen shift)


**CC/C(O)=C\C=C(\C)NO**
1. CCC(O)(O)/C=C\C(C)=N; barrier 163 ± 9 kJ/mol; ΔE -174 ± 3 kJ/mol  ([1,5] shift of a group)


**CC(F)C1=C(O)COC1=S**
1. C/C=C1\C(=O)COC1=S.F; barrier 144 ± 3 kJ/mol; ΔE 49 ± 3 kJ/mol  (loss of hydrogen fluoride)
2. C[C@H](F)C(=C=S)[C@H](O)C=O; barrier 298 ± 3 kJ/mol; ΔE 120 ± 3 kJ/mol
3. C.O=C1COC(=S)/C1=C/F; barrier 321 ± 3 kJ/mol; ΔE 108 ± 3 kJ/mol  (loss of methane)
4. C.O=C1COC(=S)/C1=C\F; barrier 321 ± 3 kJ/mol; ΔE 110 ± 3 kJ/mol  (loss of methane)
5. CC(F)c1c(O)coc1S; barrier 345 ± 3 kJ/mol; ΔE 46 ± 3 kJ/mol  ([1,5] hydrogen shift)
6. COC(=S)C(=C=O)C(C)F; barrier 404 ± 3 kJ/mol; ΔE 71 ± 3 kJ/mol


**OC1=C=CSC=N1**
1. C#C/C(O)=N\C=S; barrier 62 ± 2 kJ/mol; ΔE 0 ± 2 kJ/mol  (ring opening)
2. O=c1ccscn1; barrier 70 ± 2 kJ/mol; ΔE -189 ± 2 kJ/mol  ([1,3] hydrogen shift)
3. O=C1N=C/C1=C/S; barrier 296 ± 9 kJ/mol; ΔE -56 ± 2 kJ/mol


**C=CCC(C)=S.OCCC(S)Br**
1. C=CC[C-](C)[SH+]SC(Br)CCO; barrier 140 ± 4 kJ/mol; ΔE 93 ± 4 kJ/mol  (addition)
2. CC(=S)CCCSC(Br)CCO; barrier 197 ± 4 kJ/mol; ΔE -103 ± 4 kJ/mol  (addition)
3. CC(=S)C[C@H](C)S[C@@H](Br)CCO; barrier 199 ± 4 kJ/mol; ΔE -102 ± 4 kJ/mol  (addition)
4. CC(=S)CCCOCCC(S)Br; barrier 252 ± 4 kJ/mol; ΔE -70 ± 4 kJ/mol  (addition)